Computed reactions, easiest found (gas phase, electronic energies; relative to separate molecules; products apart, ions in contact; closed-shell steps only; from a machine-learned potential)

CN.N#CCCN=C=S
- CNC(=N)CCN=C=S: barrier 48.1 ± 0.6 kcal/mol   ΔE -17.6 ± 0.6 kcal/mol
- C[NH2+]S/[C-]=N/CCC#N: barrier 55.5 ± 0.7 kcal/mol   ΔE +49.6 ± 0.7 kcal/mol
- N=C1CCN=C1SCN: barrier 61.0 ± 0.7 kcal/mol   ΔE -10.6 ± 0.6 kcal/mol
CCC(O)(Cl)/C=C/OC
- CCC(=O)/C=C/OC.Cl: barrier 22.4 ± 0.6 kcal/mol   ΔE +2.9 ± 0.6 kcal/mol
- CCC(=O)CC(Cl)OC: barrier 64.3 ± 0.7 kcal/mol   ΔE -12.8 ± 0.6 kcal/mol
- CCC(Cl)=C=COC.O: barrier 78.2 ± 0.7 kcal/mol   ΔE +30.0 ± 0.6 kcal/mol
C=CN(C)C.NC(=O)CN=C=S
- CC(OC(=N)CN=C=S)N(C)C: barrier 21.0 ± 0.8 kcal/mol   ΔE -1.8 ± 0.8 kcal/mol
- CC=[N+](C)C.N/C([O-])=C\N=C=S: barrier 27.2 ± 0.8 kcal/mol   ΔE +26.0 ± 0.8 kcal/mol
CC/C(Br)=C(/C)N(C)C
- CCC(C)(Br)/C(C)=N/C: barrier 67.4 ± 2.1 kcal/mol   ΔE -16.2 ± 0.6 kcal/mol
C=C1CC(=N)S1.N#CC1=C(S)C1
- N#C[C@@]1(C[C@H]2CC(=N)S2)CC1=S: barrier 31.6 ± 0.8 kcal/mol   ΔE -36.3 ± 0.8 kcal/mol
- N=C1CC(=S)CN=C1C1=C(S)C1: barrier 58.8 ± 0.9 kcal/mol   ΔE -21.2 ± 0.8 kcal/mol
NC1CC1(CS)CS
- C[C@@]1(CS)CS[C@H]1N: barrier 55.0 ± 0.6 kcal/mol   ΔE -12.6 ± 0.6 kcal/mol
- CC(C=N)(CS)CS: barrier 65.5 ± 2.1 kcal/mol   ΔE -9.3 ± 0.6 kcal/mol
- N[C@@H]1CC[C@@]1(S)CS: barrier 74.6 ± 2.1 kcal/mol   ΔE -6.3 ± 0.6 kcal/mol
C/N=N/C(O)Br.COC(=O)Br
- C=NN([C@@H](O)Br)[C@@](O)(Br)OC: barrier 43.2 ± 0.9 kcal/mol   ΔE +1.9 ± 0.8 kcal/mol
- C/N=N/C(Br)OC(=O)Br.CO: barrier 46.5 ± 0.8 kcal/mol   ΔE +12.2 ± 0.8 kcal/mol
C1CNC2(C1)CN2
- NCC1=NCCC1: barrier 39.5 ± 0.5 kcal/mol   ΔE -21.3 ± 0.5 kcal/mol
- [CH2-]/[NH+]=C1\CCCN1: barrier 41.7 ± 0.5 kcal/mol   ΔE +22.0 ± 0.5 kcal/mol
- NCC1=CCCN1: barrier 52.6 ± 0.5 kcal/mol   ΔE -14.2 ± 0.5 kcal/mol
- NCCCC1=NC1: barrier 55.6 ± 0.5 kcal/mol   ΔE +16.5 ± 0.5 kcal/mol
- N=C1CCCCN1: barrier 70.1 ± 2.1 kcal/mol   ΔE -31.6 ± 0.5 kcal/mol
- C1C[C@@H]2NC[C@@H]2N1: barrier 98.7 ± 2.1 kcal/mol   ΔE +1.5 ± 0.5 kcal/mol